Calculated start, saddle point and product (electronic energies, gas phase; from a machine-learned potential, ±0.02 eV)

C=C(C)[C@H]1C[C@@H]1BP → CC(C)=CCC1BP1

Reactant (Å):
C 0.127 -0.393 -2.623
C -0.029 0.381 -1.544
C -0.994 1.531 -1.544
C 0.770 0.111 -0.325
C 1.073 1.157 0.681
C 0.065 0.083 1.059
B 0.485 -1.077 1.956
P -0.716 -1.964 3.112
H 0.826 -1.219 -2.625
H -0.443 -0.217 -3.523
H -1.520 1.579 -2.494
H -0.477 2.479 -1.391
H -1.737 1.433 -0.751
H 1.526 -0.651 -0.456
H 2.036 1.126 1.166
H 0.671 2.146 0.523
H -0.969 0.401 1.022
H 1.642 -1.371 2.014
H -0.288 -3.296 2.963
H -1.864 -2.034 2.301

Transition state (Å), 1.43 eV above it:
C -0.276 -1.377 -1.267
C -0.071 0.008 -1.098
C -1.192 0.965 -1.355
C 1.037 0.338 -0.274
C 1.308 1.572 0.524
C 0.395 0.652 1.255
B 0.699 -0.716 1.857
P -0.674 -1.988 1.782
H 0.605 -1.998 -1.390
H -1.125 -1.696 -1.861
H -1.437 0.978 -2.415
H -0.946 1.980 -1.052
H -2.090 0.652 -0.817
H 1.820 -0.408 -0.218
H 2.332 1.647 0.862
H 0.877 2.504 0.185
H -0.648 0.935 1.156
H 1.831 -1.046 2.064
H -0.523 -1.741 -0.025
H -1.737 -1.058 1.612

Product (Å), at 0.38 eV:
C 0.326 -0.494 -2.766
C -0.034 0.217 -1.493
C -1.255 1.082 -1.589
C 0.703 0.057 -0.388
C 0.471 0.682 0.955
C -0.079 -0.345 1.946
B 0.838 -1.283 2.716
P 0.288 0.186 3.750
H 1.204 -1.125 -2.638
H 0.531 0.225 -3.561
H -1.126 1.835 -2.369
H -1.494 1.592 -0.660
H -2.118 0.478 -1.875
H 1.550 -0.620 -0.442
H 1.418 1.075 1.336
H -0.210 1.528 0.894
H -1.068 -0.704 1.675
H 1.337 -2.351 2.728
H -0.501 -1.117 -3.107
H -0.594 -0.712 4.410

Changing bonds at start, saddle and product (Å; atoms numbered as listed): C4-C6 1.55, 1.69, 2.49; P8-H19 1.41, 1.83, 7.02; C1-H19 6.31, 1.32, 1.09; C6-P8 3.00, 2.90, 1.91